[R]CC(N)(O)C1CC1 (loss of ammonia): computed barriers against R (gas phase, no zero-point energy; products apart; lowest routes found; ±0.03 eV)

R = tert-butyl: CC(C)(C)CC(N)(O)C1CC1 → CC(C)(C)CC(=O)C1CC1.N

barrier, reaction energy (eV)
acetyl: 1.50, 0.29
methyl: 1.66, 0.16
H: 1.69, 0.20
isopropenyl: 1.70, 0.18
methylsulfonyl: 1.79, 0.35
tert-butyl: 1.90, 0.04